Calculated reactions and barriers (electronic energies, gas phase; relative to the pair in contact; products in contact; from a machine-learned potential, ±0.7 kcal/mol)

O=N[O-].OCC[O:3][O:2][CH3:1] → O=N[O-].OCC[O:3][CH2:1][OH:2] (exchange): broken C1–H4, O2–O3; formed C1–O3, O2–H4; reaction energy -77.0 kcal/mol, activation energy 16.6 kcal/mol

CO[O:1][CH2:2]CO.[O-]N=[O:3] → CO[O-:1].O=N[O:3][CH2:2]CO (substitution at carbon): broken O1–C2; formed C2–O3; reaction energy 9.9 kcal/mol, activation energy 30.8 kcal/mol

OCCO[O:2][CH3:1].[O-]N=[O:3] → O=N[O:3][CH3:1].OCCO[O-:2] (substitution at carbon): broken C1–O2; formed C1–O3; reaction energy 22.2 kcal/mol, activation energy 31.2 kcal/mol

COO[CH2:1][Br:2].[O-]P(O)(O)=[O:3] → COO[CH2:1][O:3]P(=O)(O)O.[Br-:2] (substitution at carbon): broken C1–Br2; formed C1–O3; reaction energy -8.8 kcal/mol, activation energy 15.4 kcal/mol

C[O:3][O:2][CH2:1][Br:4].[O-]P(O)(O)=[O:5] → C[O:3][CH:1]=[O:2].O=P(O)(O)[OH:5].[Br-:4] (loss of bromide): broken C1–Br4, C1–H6, O2–O3; formed C1–O3, H6–O5; reaction energy -97.5 kcal/mol, activation energy 19.8 kcal/mol

[CH2:1]([O:2][O:3][CH3:4])[Br:5].[O-]P(O)(O)=[O:6] → O=P(O)(O)[OH:6].[Br-:5].[CH2:1]=[O:2].[O:3]=[CH2:4] (fragmentation): broken C1–Br5, O2–O3, C4–H7; formed H7–O6; reaction energy -69.8 kcal/mol, activation energy 21.6 kcal/mol